Substituent effects on [R]C1CS1 with hydrazine, calculated (electronic energies, gas phase; relative to separate molecules; closed-shell steps only; lowest routes found; from a machine-learned potential, ±0.6 kcal/mol)

R = ethyl: CCC1CS1.NN → CCC(S)CNN

| R | barrier (kcal/mol) | reaction energy (kcal/mol) |
|---|---|---|
| ethyl | 43.0 | -15.3 |
| carboxy | 41.6 | -17.9 |
| cyclobutyl | 44.1 | -16.4 |
| chloro | 39.5 | -19.7 |
| difluoromethyl | 44.5 | -15.5 |
| methylthio | 43.8 | -16.3 |
| fluoro | 40.7 | -20.7 |
| 2-oxopropyl | 47.3 | -16.7 |